Computed reactions, easiest found (electronic energies, gas phase; reactants and products apart; machine-learned potential)

{
  "reactant": "C=C(NF)OC.CC(CF)CCl",
  "reactions_kcal_mol": [
    {
      "product": "C=C(N[C@H](F)[C@@H](C)CCl)OC.F",
      "barrier": 52.6,
      "reaction_energy": -61.8,
      "error": 2.2
    }
  ]
}

{
  "reactant": "NOC1(F)CC1.O=C=C(O)F",
  "reactions_kcal_mol": [
    {
      "product": "O=C(NOC1(F)CC1)C(O)F",
      "barrier": 29.4,
      "reaction_energy": -60.5,
      "error": 0.8,
      "type": "addition"
    }
  ]
}

{
  "reactant": "CCC1=CC1O/C=N/C",
  "reactions_kcal_mol": [
    {
      "product": "CCC1(N(C)C=O)C=C1",
      "barrier": 23.9,
      "reaction_energy": -12.6,
      "error": 0.6,
      "type": "[3,3] sigmatropic shift"
    },
    {
      "product": "CCC1=CC1N(C)C=O",
      "barrier": 25.0,
      "reaction_energy": -16.8,
      "error": 0.6,
      "type": "[3,3] sigmatropic shift"
    },
    {
      "product": "CCC1=C=C1.CNC=O",
      "barrier": 37.5,
      "reaction_energy": 26.7,
      "error": 0.6
    },
    {
      "product": "CCC1=CC1.CN=C=O",
      "barrier": 44.4,
      "reaction_energy": -2.1,
      "error": 0.6
    },
    {
      "product": "CCC1C=C1.CN=C=O",
      "barrier": 47.0,
      "reaction_energy": 1.4,
      "error": 0.6
    }
  ]
}

{
  "reactant": "CC/C=N\\N(C)CC",
  "reactions_kcal_mol": [
    {
      "product": "C=C.CCC/N=N/C",
      "barrier": 54.8,
      "reaction_energy": 20.2,
      "error": 0.6,
      "type": "loss of ethylene"
    },
    {
      "product": "C/C=C/N=N/C.CC",
      "barrier": 68.4,
      "reaction_energy": 14.2,
      "error": 0.6,
      "type": "loss of ethane"
    },
    {
      "product": "C.C/C=C\\N=N\\CC",
      "barrier": 74.8,
      "reaction_energy": 9.8,
      "error": 0.6,
      "type": "loss of methane"
    }
  ]
}